Reactions found by calculation (electronic energies, gas phase; products apart; ±0.6 kcal/mol)

reactant: BN1[O:1][C@:2]1(C)[C@H:3](C)[SiH3:4]
product: BN([O:1][SiH3:4])/[C:2](C)=[CH:3]/C
bonds: broken O1-C2, C3-Si4; formed O1-Si4
barrier: 25.1 kcal/mol
reaction energy: -32.7 kcal/mol

reactant: C[C@H]([SiH3])[C@:4]1(C)[N:2]([BH2:1])[O:3]1
product: CC([SiH3])[C:4](C)=[O:3].[BH:1]=[NH:2]
bonds: broken B1-H5, N2-O3, N2-C4; formed N2-H5
barrier: 32.7 kcal/mol
reaction energy: -42.9 kcal/mol

reactant: BN1[O:1][C@:2]1(C)[C@H:3](C)[SiH3]
product: BN([OH:1])/[C:2](C)=[C:3](\C)[SiH3]
bonds: broken O1-C2, C3-H4; formed O1-H4
barrier: 56.4 kcal/mol
reaction energy: -10.4 kcal/mol

reactant: BN1[O:1][C@@:2]1([C@H](C)[SiH3])[CH3:3]
product: BN([OH:1])[C:2](C(C)[SiH3])=[CH2:3]
bonds: broken O1-C2, C3-H4; formed O1-H4
barrier: 57.8 kcal/mol
reaction energy: -8.7 kcal/mol


reactant: C1SS[C:2](=[O:1])[C:3]1([OH:4])[Cl:5]
product: C1SS[C:2]([OH:1])([Cl:5])[C:3]1=[O:4]
bonds: broken C3-Cl5, O4-H6; formed O1-H6, C2-Cl5
barrier: 29.4 kcal/mol
reaction energy: 8.7 kcal/mol

reactant: O=C1SSC[C:1]1([OH:2])[Cl:3]
product: O=C1SSC[C:1]1=[O:2].[ClH:3]
bonds: broken C1-Cl3, O2-H4; formed Cl3-H4
barrier: 43.6 kcal/mol
reaction energy: 15.5 kcal/mol

reactant: O=C1SS[CH2:1][C:2]1(O)[Cl:3]
product: O=c1ss[cH:1][c:2]1O.[ClH:3]
bonds: broken C1-H4, C2-Cl3; formed Cl3-H4
barrier: 54.4 kcal/mol
reaction energy: 5.7 kcal/mol

reactant: O=C1C(O)(Cl)[CH2:3][S:2][S:1]1
product: O=C(C(O)(Cl)[CH:3]=[S:2])[SH:1]
bonds: broken S1-S2, C3-H4; formed S1-H4
barrier: 84.1 kcal/mol
reaction energy: 21.5 kcal/mol